Computed reactions, easiest found (gas phase, no zero-point energy; products apart; from a machine-learned potential)

CC(=O)O/N=C/C1CC1
  CC(=O)O.N#CC1CC1   barrier 36.4 ± 0.6 kcal/mol, ΔE -34.4 ± 0.6 kcal/mol  (loss of acetic acid)
  C=C(O)O/N=C/C1CC1   barrier 73.2 ± 0.6 kcal/mol, ΔE 23.2 ± 0.6 kcal/mol  ([1,3] hydrogen shift)
  C=C=O.O=NCC1CC1   barrier 81.4 ± 0.6 kcal/mol, ΔE 51.4 ± 0.6 kcal/mol  (loss of ketene)

CC(=O)O/N=C/C(N)=O
  CC(=O)O.N#CC(N)=O   barrier 38.3 ± 0.6 kcal/mol, ΔE -26.0 ± 0.6 kcal/mol  (loss of acetic acid)
  CC(=O)O/N=C/C(=N)O   barrier 49.1 ± 0.6 kcal/mol, ΔE 13.8 ± 0.6 kcal/mol  ([1,3] hydrogen shift)
  CC(=O)ON=C=C(N)O   barrier 62.1 ± 0.7 kcal/mol, ΔE 45.1 ± 0.7 kcal/mol  ([1,3] hydrogen shift)
  C=C(O)O/N=C/C(N)=O   barrier 74.7 ± 0.6 kcal/mol, ΔE 24.5 ± 0.6 kcal/mol  ([1,3] hydrogen shift)
  C=C=O.NC(=O)CN=O   barrier 75.4 ± 0.7 kcal/mol, ΔE 51.0 ± 0.6 kcal/mol  (loss of ketene)

C=CCC(=O)ON=C
  C#N.C=CCC(=O)O   barrier 35.3 ± 0.6 kcal/mol, ΔE -33.0 ± 0.6 kcal/mol  (loss of hydrogen cyanide)
  CN1CC=CC(=O)O1   barrier 59.6 ± 0.6 kcal/mol, ΔE -8.4 ± 0.6 kcal/mol
  C=CC=C=O.CN=O   barrier 75.0 ± 0.6 kcal/mol, ΔE 42.5 ± 0.6 kcal/mol
  C=CCC(=O)OC=N   barrier 81.5 ± 0.6 kcal/mol, ΔE -36.5 ± 0.6 kcal/mol

CC(=O)/C=N\OC(=O)CC1CO1
  C/C(=C/N=O)OC(=O)CC1CO1   barrier 29.4 ± 0.8 kcal/mol, ΔE 17.2 ± 0.8 kcal/mol  ([1,5] shift of a group)
  C#N.CC(=O)OC(=O)CC1CO1   barrier 38.9 ± 0.9 kcal/mol, ΔE -33.4 ± 0.8 kcal/mol  (loss of hydrogen cyanide)
  CC(=O)/C=N\OC(=O)/C=C/CO   barrier 55.7 ± 0.9 kcal/mol, ΔE -12.2 ± 0.8 kcal/mol
  CC(=O)C(=N)OC(=O)CC1CO1   barrier 68.3 ± 0.9 kcal/mol, ΔE -38.8 ± 0.8 kcal/mol
  CC(=O)CN=O.O=C=CC1CO1   barrier 73.5 ± 0.9 kcal/mol, ΔE 46.6 ± 0.8 kcal/mol

C#C/C=N/OC(=O)CCOC
  C#CC#N.COCCC(=O)O   barrier 36.7 ± 0.8 kcal/mol, ΔE -33.8 ± 0.8 kcal/mol

CP(C)CC(=O)O/N=C/S(C)(=O)=O
  CP(C)CC(=O)O.CS(=O)(=O)C#N   barrier 38.0 ± 0.9 kcal/mol, ΔE -22.9 ± 0.9 kcal/mol

COCCC(=O)O/N=C/c1ccc(N)cc1
  COCCC(=O)O.N#Cc1ccc(N)cc1   barrier 38.4 ± 1.1 kcal/mol, ΔE -33.5 ± 1.1 kcal/mol
  C=CC(=O)O/N=C/c1ccc(N)cc1.CO   barrier 62.3 ± 1.1 kcal/mol, ΔE 16.5 ± 1.1 kcal/mol  (loss of methanol)

CC(=O)O/N=C\[SiH3]
  C#N.CC(=O)O[SiH3]   barrier 30.6 ± 0.5 kcal/mol, ΔE -53.0 ± 0.5 kcal/mol  (loss of hydrogen cyanide)
  CC1ON=C[SiH2]O1   barrier 42.7 ± 0.5 kcal/mol, ΔE -21.8 ± 0.5 kcal/mol

O=C(O)CC(=O)O/N=C/Cl
  N#CCl.O=C(O)CC(=O)O   barrier 40.7 ± 0.7 kcal/mol, ΔE -27.5 ± 0.7 kcal/mol

C=NOC(=O)CP(C)C
  C#N.CP(C)CC(=O)O   barrier 36.3 ± 0.6 kcal/mol, ΔE -32.6 ± 0.6 kcal/mol  (loss of hydrogen cyanide)
  CN=O.CP(C)C=C=O   barrier 74.6 ± 0.7 kcal/mol, ΔE 41.1 ± 0.6 kcal/mol
  CP(C)CC1OC=NO1   barrier 76.1 ± 0.7 kcal/mol, ΔE 5.9 ± 0.6 kcal/mol

CS(=O)/C=N/OC(=O)Cc1ccc(F)cc1
  C[S+](O)/[C-]=N/OC(=O)Cc1ccc(F)cc1   barrier 42.9 ± 1.1 kcal/mol, ΔE 33.9 ± 1.1 kcal/mol  ([1,3] hydrogen shift)

NC/C=N/OC(=O)CCCl
  N#CCN.O=C(O)CCCl   barrier 35.4 ± 0.7 kcal/mol, ΔE -34.5 ± 0.7 kcal/mol
  C=CC(=O)O/N=C/CN.Cl   barrier 60.9 ± 0.7 kcal/mol, ΔE 17.6 ± 0.7 kcal/mol  (loss of hydrogen chloride)
  N/C=C/NOC(=O)CCCl   barrier 63.3 ± 0.7 kcal/mol, ΔE 4.8 ± 0.7 kcal/mol  ([1,3] hydrogen shift)
  NCCN=O.O=C=CCCl   barrier 81.9 ± 0.7 kcal/mol, ΔE 50.4 ± 0.7 kcal/mol